Calculated relative energies of isomers, kJ/mol (gas phase, electronic energies; best shapes found; from a machine-learned potential, ±3 kJ/mol)

| isomer | energy |
|---|---|
| CC1=C(C(C)CN)N=CC1 | 0 |
| C=C1CC(N)/C1=C(\C)CN | 121 |
| C/C(=C\C1(C)CC=N1)CN | 123 |
| CC(=C=C(C)CC=N)CN | 131 |
| C=CNC(C)(C#CC)CN | 157 |

| isomer | energy |
|---|---|
| CC[C@H]1P[C@@]1(C)OC | 0 |
| COC(CP)C1CC1 | 48 |
| COC(C)(P)C1CC1 | 58 |